COCC1CC1 with 6 partners: lowest calculated barriers found (electronic energies, gas phase; reactants and products apart; closed-shell steps only; machine-learned potential)

barrier and reaction energy in kJ/mol
ozone → COC(OOO)C1CC1   62 ± 9   -220 ± 2
methylborane → BCOCC1CC1.C   137 ± 2   -4 ± 2
nitrone → CN(O)CCOCC1CC1   193 ± 3   -87 ± 3
hydrogen sulfide → CS.OCC1CC1   269 ± 2   -29 ± 2
acetic acid → COC(C)=O.OCC1CC1   288 ± 2   0 ± 2
formic acid → COCC1(C(O)O)CC1   311 ± 2   -26 ± 2